Computed reactions, easiest found (gas phase, electronic energies; products apart; closed-shell steps only; from a machine-learned potential)

Reactant: N#CCn1ccc(=O)cc1
Product: C=C=NC1C=NC=CC1=O
Barrier: 61.5 ± 0.7 kcal/mol
Reaction energy: +39.8 ± 0.7 kcal/mol

Reactant: N#CCn1ccc(=O)cc1
Product: N#CCN1C=C=C(O)C=C1
Barrier: 61.7 ± 0.7 kcal/mol
Reaction energy: +41.4 ± 0.7 kcal/mol

Reactant: N#CCn1ccc(=O)cc1
Product: N#C/C=[N+]1\C=CC([O-])=CC1
Barrier: 89.7 ± 2.1 kcal/mol
Reaction energy: +58.8 ± 2.2 kcal/mol

Reactant: C=C(C)CN(C=O)Cc1cccs1
Product: C=C(C)CN(C=O)C1C=CSC1=C
Barrier: 83.0 ± 2.2 kcal/mol
Reaction energy: +20.0 ± 0.9 kcal/mol

Reactant: C=C(C)CN(C=O)Cc1cccs1
Product: C=C1COCN(Cc2cccs2)C1
Barrier: 83.9 ± 0.9 kcal/mol
Reaction energy: +18.8 ± 0.9 kcal/mol

Reactant: C=C(C)CN(C=O)Cc1cccs1
Product: C=C(C)C.O=C=NCc1cccs1
Barrier: 94.7 ± 0.9 kcal/mol
Reaction energy: +11.1 ± 0.9 kcal/mol